Calculated reactions, lowest barriers found (gas phase, electronic energies; reactants and products apart; closed-shell steps only)

From CC#C/C(C)=C1/CS1

| product | barrier (kJ/mol) | reaction energy (kJ/mol) | kind |
|---|---|---|---|
| C=C(C#CC)C(C)=S | 232 ± 9 | -33 ± 2 |  |

From C[C@@H]1O[C@H]1C#CO

| product | barrier (kJ/mol) | reaction energy (kJ/mol) | kind |
|---|---|---|---|
| CC(O)C=C=C=O | 176 ± 1 | -122 ± 1 |  |
| CC(=O)CC#CO | 218 ± 8 | -107 ± 1 |  |
| CC1C=C=C(O)O1 | 225 ± 1 | -67 ± 1 | [1,3] shift of a group |
| C[C@@H]1O[C@H]1C=C=O | 254 ± 1 | -132 ± 1 |  |
| C=CC(O)C#CO | 267 ± 1 | -27 ± 1 |  |
| CCC(=O)C#CO | 280 ± 9 | -108 ± 1 |  |
| CC(=O)C=C=CO | 294 ± 1 | -147 ± 1 |  |

From OC1=NCCCC1(F)Cl

| product | barrier (kJ/mol) | reaction energy (kJ/mol) | kind |
|---|---|---|---|
| O=C1NCCCC1(F)Cl | 150 ± 3 | -41 ± 3 | [1,3] hydrogen shift |
| Cl.OC1=NCCC=C1F | 233 ± 3 | 73 ± 3 | loss of hydrogen chloride |
| Cl.OC1=C(F)CCC=N1 | 235 ± 3 | 104 ± 3 | loss of hydrogen chloride |
| F.OC1=NCCC=C1Cl | 279 ± 3 | 48 ± 3 | loss of hydrogen fluoride |
| F.OC1=C(Cl)CCC=N1 | 300 ± 3 | 70 ± 3 | loss of hydrogen fluoride |
| C=C.C=N/C(O)=C(\F)Cl | 326 ± 3 | 260 ± 3 | retro-[4+2] cycloaddition |
| C=C.C=N/C(O)=C(/F)Cl | 333 ± 3 | 257 ± 3 | retro-[4+2] cycloaddition |

From COC(Cl)C=O.COCOC

| product | barrier (kJ/mol) | reaction energy (kJ/mol) | kind |
|---|---|---|---|
| COC(Cl)CO.CO[C]OC | 189 ± 3 | 100 ± 3 |  |